Calculated relative energies of isomers, kcal/mol (gas phase, electronic energies; best shapes found; from a machine-learned potential, ±0.5 kcal/mol)

COC12CCPN1C(S)=CS2 < CO[C@]12SCC(=S)N1P[C@H]2C < C=CC1(OC)SCC(=S)N1P < C=C[C@]12OC[C@](S)(CS1)N2P < C/C=C(/OC)SCC(=S)N=P < C=CC1(OC)[SH+]C=C([S-])N1P
0.0, 4.6, 10.3, 17.1, 32.9, 62.4

NC(=O)CNO < N=C(O)CNO < NC1(O)CNO1
0.0, 11.7, 26.2

CN(CO)B(O)S < CN(S)B(O)CO < CN(O)B(S)CO
0.0, 26.5, 70.3

C1CNSCN1 < C/C=N/SCN < C=CNSCN < NCSN1CC1
0.0, 1.6, 9.1, 25.4